Easiest reactions found, calculated (electronic energies, gas phase; reactants and products apart)

Start: NC1(Cl)CCC1
→ Cl.N=C1CCC1: barrier 26.6 ± 0.4 kcal/mol, reaction energy 18.3 ± 0.4 kcal/mol
→ Cl.NC1=CCC1: barrier 29.6 ± 0.4 kcal/mol, reaction energy 23.0 ± 0.4 kcal/mol
→ CCCC(=N)Cl: barrier 91.2 ± 0.4 kcal/mol, reaction energy -9.2 ± 0.4 kcal/mol

---

Start: CC(N)(F)C=S.OC/C=C/[SiH3]
→ C[C@](N)(F)[C@H](S)[C@@H]([SiH3])/C=C/O: barrier 17.2 ± 0.8 kcal/mol, reaction energy -23.9 ± 0.8 kcal/mol
→ CC(F)(CS)N[SiH2]/C=C/CO: barrier 21.2 ± 0.8 kcal/mol, reaction energy -46.5 ± 0.8 kcal/mol

---

Start: C=C1OC1(CC)CO
→ CCC1(CO)CC1=O: barrier 30.9 ± 2.0 kcal/mol, reaction energy -4.2 ± 0.3 kcal/mol
→ C=C(O)/C(=C\C)CO: barrier 48.0 ± 0.3 kcal/mol, reaction energy -17.2 ± 0.3 kcal/mol
→ C=C(O)/C(=C/O)CC: barrier 48.6 ± 0.3 kcal/mol, reaction energy -23.8 ± 0.3 kcal/mol
→ C=C(O)/C(=C\O)CC: barrier 51.6 ± 0.3 kcal/mol, reaction energy -26.3 ± 0.3 kcal/mol
→ C#CC(O)(CC)CO: barrier 73.8 ± 0.3 kcal/mol, reaction energy -1.7 ± 0.3 kcal/mol

---

Start: [SiH3][C@H]1C[C@@H]1S
→ C=CC([SiH3])S: barrier 53.0 ± 2.0 kcal/mol, reaction energy -4.3 ± 0.3 kcal/mol
→ [SiH3]CCC=S: barrier 59.2 ± 0.3 kcal/mol, reaction energy -6.1 ± 0.3 kcal/mol
→ CC([SiH3])C=S: barrier 60.4 ± 0.3 kcal/mol, reaction energy -8.4 ± 0.3 kcal/mol

---

Start: CC[C@]1(Cl)S[C@@]1(C)Cl
→ CCC(Cl)(Cl)C(C)=S: barrier 46.2 ± 0.6 kcal/mol, reaction energy -0.6 ± 0.6 kcal/mol
→ C/C=C(\Cl)C(C)(S)Cl: barrier 57.7 ± 2.1 kcal/mol, reaction energy 1.7 ± 0.6 kcal/mol
→ C=C1SC1(Cl)CC.Cl: barrier 57.7 ± 0.6 kcal/mol, reaction energy 22.5 ± 0.6 kcal/mol
→ C/C=C1/SC1(C)Cl.Cl: barrier 57.9 ± 0.6 kcal/mol, reaction energy 20.9 ± 0.6 kcal/mol
→ CCC(C)(Cl)C(=S)Cl: barrier 58.1 ± 0.6 kcal/mol, reaction energy -3.4 ± 0.6 kcal/mol
→ CC/C(SCl)=C(\C)Cl: barrier 58.4 ± 2.1 kcal/mol, reaction energy 2.5 ± 0.6 kcal/mol
→ C=C(Cl)C(S)(Cl)CC: barrier 59.2 ± 0.6 kcal/mol, reaction energy 3.6 ± 0.6 kcal/mol

---

Start: N[C@]1(N=S)OCS[C@@H]1Cl
→ N/C(=N/S)C(Cl)SC=O: barrier 23.8 ± 2.1 kcal/mol, reaction energy -26.3 ± 2.1 kcal/mol
→ C=O.NC1=NSSC1Cl: barrier 25.2 ± 2.1 kcal/mol, reaction energy -17.2 ± 2.1 kcal/mol
→ N/C(=N\S)C(Cl)SC=O: barrier 34.6 ± 2.1 kcal/mol, reaction energy -28.5 ± 2.1 kcal/mol
→ NC1=NSOCSC1Cl: barrier 36.2 ± 2.1 kcal/mol, reaction energy -16.0 ± 2.1 kcal/mol
→ N[C@@]12OCSN1S[C@@H]2Cl: barrier 53.1 ± 2.1 kcal/mol, reaction energy -7.7 ± 2.1 kcal/mol
→ SN1N[C@@]12OCS[C@@H]2Cl: barrier 56.8 ± 2.1 kcal/mol, reaction energy 19.7 ± 2.1 kcal/mol

---

Start: CCC#CPN.N=C1CNC1
→ CCC#CP(N)NC1CNC1: barrier 41.9 ± 2.1 kcal/mol, reaction energy -30.5 ± 0.8 kcal/mol

---

Start: C=C(C)C1N=CNS1
→ CC1(C)C=NC=NS1: barrier 40.0 ± 0.6 kcal/mol, reaction energy -9.0 ± 0.6 kcal/mol
→ C=C(C)/C=N/C=[NH+]/[S-]: barrier 47.0 ± 2.1 kcal/mol, reaction energy 11.8 ± 0.6 kcal/mol
→ C=C(C)/C(S)=N/C=N: barrier 66.6 ± 0.6 kcal/mol, reaction energy -0.9 ± 0.6 kcal/mol
→ C#CC.C1=NCNS1: barrier 79.2 ± 0.6 kcal/mol, reaction energy 38.3 ± 0.6 kcal/mol
→ C=C1CN2CNSC12: barrier 80.2 ± 0.6 kcal/mol, reaction energy 20.2 ± 0.6 kcal/mol
→ C1=NCNS1.C=C=C: barrier 81.2 ± 0.6 kcal/mol, reaction energy 39.6 ± 0.6 kcal/mol